Calculated relative energies of isomers, kcal/mol (electronic energies, gas phase; best shapes found; machine-learned potential)

isomer,energy
CN1N=C(C#N)OP1Br,0
CP(Br)#[N+]/N=C(\[O-])C#N,37 ± 1
CP1OC(C#N)=NN1Br,43 ± 1

isomer,energy
CC(C)(C)CN=C=S,0
CC1(C)CN=C(S)C1,2 ± 1
CC(C)(C)CSC#N,5 ± 1
CC(C)(C)/C=N/C=S,21 ± 1

isomer,energy
O=CC(O)/C=N/S,0
O=CC(O)/C=[NH+]/[S-],6 ± 2
O[C@@H]1[C@H](O)[C@@H]1N=S,34 ± 2

isomer,energy
CN=C=S,0
C=NC=S,21 ± 1
CC1=NS1,32 ± 1
S=C1CN1,35 ± 1
SC1=NC1,38 ± 1